Calculated barriers for different R in [R][SiH2]Cl with boron trifluoride (gas phase, no zero-point energy; relative to separate molecules; lowest routes found; ±0.5 kcal/mol)

R = hydroxy: FB(F)F.O[SiH2]Cl → FBF.O[SiH](F)Cl

barrier, kcal/mol
FB(F)F.O[SiH2]Cl → FBF.O[SiH](F)Cl: 22.2
Cl[SiH2]c1cccs1.FB(F)F → FBF.F[SiH](Cl)c1cccs1: 22.9
CC(C)[SiH2]Cl.FB(F)F → CC(C)[SiH](F)Cl.FBF: 24.5
FB(F)F.FC(F)(F)O[SiH2]Cl → FBF.F[SiH](Cl)OC(F)(F)F: 24.5
FB(F)F.F[SiH2]Cl → FBF.F[SiH](F)Cl: 24.7
FB(F)F.[SiH3][SiH2]Cl → FBF.F[SiH]([SiH3])Cl: 26.7
Cl[SiH2]Cl.FB(F)F → FBF.F[SiH](Cl)Cl: 28.9